Isomers, calculated energies in eV (gas phase, electronic energies; best shapes found)

isomer,energy
CCC1=CCCC1=O,0.00
CCC1C=CCC1=O,0.31 ± 0.01
CCC1=CCC=C1O,0.59 ± 0.01
CCC1=C(O)CC=C1,0.67 ± 0.01
CCC1=CC=CC1O,0.92 ± 0.01
OC1CC=CC12CC2,1.25 ± 0.01

---

isomer,energy
C[C@H](N)[C@@H]1CC(=S)C[C@@H](O)C1,0.00
C=C1C[C@@H]([C@H](C)N)C[C@H](O)S1,0.17 ± 0.03
CC(=S)C[C@H](CC=O)[C@H](C)N,0.46 ± 0.03
C=C(O)C[C@@H](CC=S)[C@H](C)N,1.04 ± 0.03

---

isomer,energy
C=C1CCN(O)C1=C=O,0.00
C=C1C=C([O-])[N+](=O)CC1,0.09 ± 0.09
C=C(CC)C(=C=O)N=O,0.30 ± 0.03
C=C(C#CO)CCN=O,1.78 ± 0.03

---

isomer,energy
N=C=CC1=CCCO1,0.00
N=C=C=C1CCCO1,0.44 ± 0.02
NC#CC1=CCCO1,0.61 ± 0.02
N=C=C=C=CCCO,1.44 ± 0.03